Loss of methanol, calculated (electronic energies, gas phase; products apart; closed-shell steps only; ±0.03 eV)

reaction energy in eV
C/N=C1\COC1(S)OC → C/N=C1\COC1=S.CO: +0.36
C=C(O)C(O)(/N=C/OC)OC → C=C(O)C(=O)/N=C/OC.CO: +0.07
CNC(C)(OC)ON → C/N=C(\C)ON.CO: +0.47
CO[C@@]1(C)N[C@](C)(F)[C@H](O)O1 → CC1=N[C@](C)(F)[C@H](O)O1.CO: +0.43
CC[C@@]1(OC)NNC[C@@H]1S → CCC1=NNCC1S.CO: +0.18
CCC(=C=O)N/C(=N/S)OC → CCC(=C=O)[N-][C]N=[SH+].CO: +1.05
C=C1C[C@@](N)(OC)[C@H]1O → C=C1CC(=N)C1O.CO: +0.88
CON(CO)CP → CO.OC/N=C/P: -0.66
CO/C(C)=C/[SiH3] → CC#C[SiH3].CO: +0.94
CN=C=CCC(C)(C)CO → C=C(C)CC=C=NC.CO: +1.15